Calculated reaction energies (gas phase, no zero-point energy; relative to separate molecules; products apart, ions in contact; ±0.6 kcal/mol)

C#N.CCCC(=O)Cl
* CC/C=C(/Cl)OC=N, ΔE +12.6 kcal/mol
* CC/C=C(\Cl)OC=N, ΔE +12.6 kcal/mol
* CCCC(=O)C#N.Cl, ΔE +3.1 kcal/mol
* [C-]#[N+]C(O)(Cl)CCC, ΔE +13.7 kcal/mol

* * *

CC#CCC(=O)Cl.CN(C)C
* CC#CC=C=O.C[NH+](C)C.[Cl-], ΔE +2.6 kcal/mol

* * *

CP[C@@H]1C2=C1[C@H]2C
* CC=C=C=CPC, ΔE -60.7 kcal/mol

* * *

C/C=N/N(C)C(=C=S)NC
* C/N=C(/C=S)NC.CC#N, ΔE -35.3 kcal/mol
* C/C=N/N(C)C#CS.C=N, ΔE +28.6 kcal/mol
* C/[C-]=N/[NH+](C)C(=C=S)NC, ΔE +53.2 kcal/mol
* C=CNN(C)C(=C=S)NC, ΔE +9.5 kcal/mol